Calculated reactions, lowest barriers found (gas phase, electronic energies; ±3 kJ/mol)

From C[C@@]12C=C(CO[C@H](N)O1)[C@@H]2N

| product | barrier (kJ/mol) | reaction energy (kJ/mol) |
|---|---|---|
| CC1=C/C(=C\N)COC(N)O1 | 98 | -193 |
| C[C@]1(O)C=C(COC=N)[C@@H]1N | 145 | -104 |